Lowest calculated barriers found (electronic energies, gas phase; ±4 kJ/mol)

OB(O)c1ccc(-c2ccncc2)[nH]1

| product | reaction energy (kJ/mol) | barrier (kJ/mol) |
|---|---|---|
| OB(O)C1C=CC(c2ccncc2)=N1 | +74 | 221 |
| OB(O)C1=NC(c2ccncc2)C=C1 | +96 | 243 |